Lowest calculated barriers found (gas phase, electronic energies; relative to separate molecules; closed-shell steps only; from a machine-learned potential)

Reactant: CC1=C(O)C1O.CCC(=N)S
Product: CCC(=S)N[C@]1(O)[C@@H](C)[C@H]1O
Reaction energy: -52.0 ± 0.8 kcal/mol
Barrier: 19.0 ± 0.8 kcal/mol

Reactant: OC1=C(F)OC(O)N=C1
Product: O=C(F)/C(O)=C\N=C\O
Reaction energy: -18.5 ± 0.6 kcal/mol
Barrier: 6.5 ± 0.6 kcal/mol

Reactant: OC1=C(F)OC(O)N=C1
Product: O=C(F)/C(O)=C\N=C/O
Reaction energy: -13.9 ± 0.6 kcal/mol
Barrier: 9.4 ± 0.6 kcal/mol

Reactant: OC1=C(F)OC(O)N=C1
Product: OC1=CN=C(O)OC1F
Reaction energy: -16.0 ± 0.7 kcal/mol
Barrier: 45.9 ± 0.6 kcal/mol

Reactant: OC1=C(F)OC(O)N=C1
Product: OC1=CN=COC1(O)F
Reaction energy: -15.8 ± 0.6 kcal/mol
Barrier: 56.5 ± 0.6 kcal/mol

Reactant: OC1=C(F)OC(O)N=C1
Product: OC1=N[C@H]2[C@H](O)[C@@]2(F)O1
Reaction energy: 9.1 ± 0.7 kcal/mol
Barrier: 56.6 ± 0.7 kcal/mol

Reactant: C=NC(=C)CC(C)(C)CCC
Product: C=N/C(C)=C\C(C)(C)CCC
Reaction energy: 0.5 ± 0.8 kcal/mol
Barrier: 84.0 ± 0.8 kcal/mol

Reactant: C=NC(=C)CC(C)(C)CCC
Product: C=N[C@H]1CC[C@@](C)(CCC)C1
Reaction energy: -14.0 ± 0.8 kcal/mol
Barrier: 103.9 ± 0.8 kcal/mol

Reactant: C=NC(=C)CC(C)(C)CCC
Product: C=N[C@H]1C[C@@H](CC)C(C)(C)C1
Reaction energy: -15.9 ± 0.8 kcal/mol
Barrier: 104.6 ± 0.8 kcal/mol

Reactant: FC[C@@]12C[C@@](N=S)(C1)S2
Product: FCC1([S-])CC(=[N+]=S)C1
Reaction energy: -2.8 ± 2.1 kcal/mol
Barrier: 18.3 ± 2.2 kcal/mol

Reactant: FC[C@@]12C[C@@](N=S)(C1)S2
Product: C=C(CF)CC(=S)N=S
Reaction energy: -20.9 ± 2.1 kcal/mol
Barrier: 42.6 ± 2.2 kcal/mol

Reactant: CC1=CCOCCN1
Product: C=COCCC(C)=N
Reaction energy: 5.9 ± 0.6 kcal/mol
Barrier: 62.1 ± 0.6 kcal/mol

Reactant: CC1=CCOCCN1
Product: C=C/C(C)=N\CCO
Reaction energy: 3.8 ± 0.6 kcal/mol
Barrier: 62.9 ± 0.6 kcal/mol

Reactant: CC1=CCOCCN1
Product: C=CN/C(C)=C\CO
Reaction energy: 6.7 ± 0.6 kcal/mol
Barrier: 71.5 ± 0.6 kcal/mol

Reactant: CC1=CCOCCN1
Product: C=COC/C=C(/C)N
Reaction energy: 7.1 ± 0.6 kcal/mol
Barrier: 78.3 ± 0.6 kcal/mol

Reactant: CC1=CCOCCN1
Product: CC1=CCOC(C)N1
Reaction energy: -10.8 ± 0.6 kcal/mol
Barrier: 87.6 ± 0.6 kcal/mol

Reactant: CC1=CCOCCN1
Product: C=N/C(C)=C\COC
Reaction energy: 18.7 ± 0.6 kcal/mol
Barrier: 103.8 ± 0.6 kcal/mol

Reactant: CCC1(C)OCC(C)=C1C
Product: C=C(CC)/C(C)=C(/C)CO
Reaction energy: 19.4 ± 0.4 kcal/mol
Barrier: 67.2 ± 0.4 kcal/mol

Reactant: CCC1(C)OCC(C)=C1C
Product: C/C=C(C)/C(C)=C(/C)CO
Reaction energy: 18.3 ± 0.4 kcal/mol
Barrier: 68.5 ± 0.4 kcal/mol

Reactant: CCC1(C)OCC(C)=C1C
Product: CCC1(C)[OH+]C=C(C)[C-]1C
Reaction energy: 73.6 ± 0.5 kcal/mol
Barrier: 81.9 ± 0.4 kcal/mol

Reactant: CCC1(C)OCC(C)=C1C
Product: CC[C@]12C[C@@]1(C)[C@H](C)CO2
Reaction energy: 13.6 ± 0.4 kcal/mol
Barrier: 87.1 ± 0.4 kcal/mol